Computed activation energies (electronic energies, gas phase; ±0.6 kcal/mol)

Reactant: NC(C[SiH3])C(F)(F)F
Product: C=CC(F)(F)F.N[SiH3]
Barrier: 51.0 kcal/mol

Reactant: NC(C[SiH3])C(F)(F)F
Product: FC(F)(F)C1C[SiH2]N1.[H][H]
Barrier: 66.7 kcal/mol

Reactant: NC(C[SiH3])C(F)(F)F
Product: FC(F)(F)/C=C/[SiH3].N
Barrier: 67.5 kcal/mol

Reactant: NC(C[SiH3])C(F)(F)F
Product: F.NC(C[SiH3])=C(F)F
Barrier: 79.4 kcal/mol

Reactant: NC(C[SiH3])C(F)(F)F
Product: NC(C[SiH2]F)C(F)F
Barrier: 82.2 kcal/mol

Reactant: NC(C[SiH3])C(F)(F)F
Product: NC(F)C(F)(F)C[SiH3]
Barrier: 99.3 kcal/mol